Isomers, calculated energies in kcal/mol (gas phase, electronic energies; best shapes found; ±0.6 kcal/mol)

CCC1=C[C@@H](F)C[C@H]1C < CC(C)C1=CC(F)CC1 < CCC(=C=CF)C(C)C
0.0, 0.8, 34.8

---

CN/C=C(\N)CN < CNCC(=N)CN < CNCC1(N)CN1 < CNCC1(N)[CH-][NH2+]1 < CNCC1([NH3+])[CH-]N1 < CN[CH-]C1([NH3+])CN1
0.0, 0.8, 13.6, 59.1, 84.3, 87.4

---

CC(N)/N=C1/C=CC(=S)N1 < C[C@@H](N)N=C=C[C@@H](S)C#N < C[C@@H](N)N=C=C[C@H]1SC1=N < CC(N)N=C=CC(S)=C=N
0.0, 36.5, 49.9, 55.1

---

CC1=NC2=NC3PC(=C23)C1 < C=C1CC2=CC(=N1)N=CP2 < CC1=NC2=C=C(C1)PC=N2 < CC12C=NC3=C(C(=P)C1)N32
0.0, 8.8, 24.4, 26.8